Isomers by computed energy, kcal/mol (electronic energies, gas phase; best shapes found)

CC1C=NSN1C < CN/C(C)=C\N=S < C=NC(C)/C=N\S < C=C/C=N\SNC < C/N=C(/C)CN=S < C=NC(C)CN=S
0.0, 8.1 ± 0.5, 10.9 ± 0.5, 12.3 ± 0.5, 26.5 ± 2.1, 27.0 ± 2.1